Computed reactions and their energies (gas phase, no zero-point energy; reactants and products apart; closed-shell steps only; machine-learned potential, ±3 kJ/mol)

Reactant: C/C=N/C(C)=C\C=O
Product: CC/N=C(/C)C=C=O
Reaction energy: 6 kJ/mol

Reactant: C/C=N/C(C)=C\C=O
Product: CC1=N[C@H](C)[C@@H]1C=O
Reaction energy: 32 kJ/mol

Reactant: C/C=N/C(C)=C\C=O
Product: CC1=N[C@H](C)[C@H]2O[C@@H]12
Reaction energy: 31 kJ/mol

Reactant: C/C=N/C(C)=C\C=O
Product: CC1=NC(C)C(=O)C1
Reaction energy: -87 kJ/mol

Reactant: C/C=N/C(C)=C\C=O
Product: C/C=N/C(C)=C=CO
Reaction energy: 110 kJ/mol

Reactant: C/C=N/C(C)=C\C=O
Product: C=CN/C(C)=C\C=O
Reaction energy: -25 kJ/mol

Reactant: C/C=N/C(C)=C\C=O
Product: C=C(/C=C/O)/N=C/C
Reaction energy: 41 kJ/mol

Reactant: C=C=C(O)[C@H]1C=N[C@]1(F)CC
Product: C=C=C(O)/C=C\N=C(\F)CC
Reaction energy: -63 kJ/mol

Reactant: C=C=C(O)[C@H]1C=N[C@]1(F)CC
Product: C#N.C=C=C(O)/C=C(\F)CC
Reaction energy: 10 kJ/mol

Reactant: C=C=C(O)[C@H]1C=N[C@]1(F)CC
Product: [C-]#[N+]C(F)(CC)CC(O)=C=C
Reaction energy: -17 kJ/mol

Reactant: C=C=C(O)[C@H]1C=N[C@]1(F)CC
Product: C=C=C=C1C=NC1(F)CC.O
Reaction energy: 87 kJ/mol

Reactant: C=C=C(O)[C@H]1C=N[C@]1(F)CC
Product: C=N[C@](F)(CC)[C@H]1C(=C)C1=O
Reaction energy: 17 kJ/mol

Reactant: O=C1CC=C1Cl.c1nnns1
Product: O=C1C[C@H]2N3N=N[C@H](S3)[C@@]12Cl
Reaction energy: 19 kJ/mol

Reactant: O=C1CC=C1Cl.c1nnns1
Product: O=C1C=C[C@]1(Cl)[C@H]1NN=NS1
Reaction energy: -22 kJ/mol

Reactant: O=C1CC=C1Cl.c1nnns1
Product: O=C1C=CC1(Cl)N1CSN=N1
Reaction energy: -1 kJ/mol

Reactant: O=C1CC=C1Cl.c1nnns1
Product: ClC1=C2C[C@H]1N1N=NS[C@H]1O2
Reaction energy: 224 kJ/mol

Reactant: O=C1CC=C1Cl.c1nnns1
Product: O=C1C=CC1(Cl)N1N=CSN1
Reaction energy: 62 kJ/mol

Reactant: CO[C@]1(C)CN[C@H]1C#N
Product: C=C(CNC=C=N)OC
Reaction energy: 101 kJ/mol

Reactant: CO[C@]1(C)CN[C@H]1C#N
Product: CC1=CNC1C#N.CO
Reaction energy: 95 kJ/mol